Isomers, calculated energies in kcal/mol (electronic energies, gas phase; best shapes found; from a machine-learned potential, ±0.7 kcal/mol)

CNC(/C(C)=C\O)=C(/N)CO  0
CN/C(C(=N)CO)=C(\C)CO  1
CN[C@]1([C@H](C)CO)OCC1=N  11
CN/C(=C(/N)CO)C1(C)CO1  17

---

CC1=C(C=N)C(F)OC1  0
C=C1COC(F)/C1=C/N  3
C=C(C=O)/C(=C/F)CN  17
N[C@H]1CC2=C1[C@H](F)OC2  31

---

C#CC(=C)CC/C(C)=N/C  0
C#CC(=C)CC/C(C)=N\C  0
C=C=C(C)CCC(=C)N=C  1
C#C[C@]1(C)CC[C@@]1(C)N=C  4

---

CP[C@H]1C[C@@H](N)N[C@@H]1O  0
CPC(C=O)CC(N)N  5
CP[C@@H](CC=N)[C@H](N)O  10
CP[C@@H](/C=C/N)[C@H](N)O  12